Loss of acetylene, calculated (gas phase, electronic energies; products apart; closed-shell steps only; machine-learned potential, ±0.6 kcal/mol)

(barrier, reaction energy; kcal/mol)
C=CC/C(CCN)=N\C>>C#C.C=C(CCN)NC  74.8  38.6
C=CC/C(CC)=N\C>>C#C.C=C(CC)NC  75.0  39.7
C=CCC(Br)=C=CC>>C#C.C=C(Br)/C=C\C  62.5  27.1
C#CC(CC)(CC)CC>>C#C.CC=C(CC)CC  97.1  25.9
C#C[C@H](NC)[C@@](C)([SiH3])Cl>>C#C.C/N=C/C(C)([SiH3])Cl  73.4  18.9
C=CP(O)C(=C)C>>C#C.CC(C)=PO  61.9  37.7
C=CC/C=N\C>>C#C.C=CNC  74.4  37.8